Loss of formaldehyde, calculated (gas phase, no zero-point energy; closed-shell steps only; from a machine-learned potential)

(barrier; eV)
- OCC(O)(CC=S)C(=S)Cl → C=O.O/C(CC=S)=C(/S)Cl: 1.65 ± 0.03
- CC/C=C(\S)N(CO)C(=O)Cl → C=O.CCC/C(S)=N\C(=O)Cl: 2.02 ± 0.03
- COCC(=S)O[Si](O)(O)CN → C=C(S)O[Si](O)(O)CN.C=O: 2.27 ± 0.03
- C/N=C/C=C(/N)CC=O → C=C(N)C=C=NC.C=O: 2.55 ± 0.03
- O=C1CC(CO)C(=O)O1 → C=O.O=C1CCC(=O)O1: 4.18 ± 0.02
- CC=C=C(CC)C(O)(Br)CO → C=O.CC=C=C(CC)C(O)Br: 4.39 ± 0.03